Computed reactions and their energies (electronic energies, gas phase; reactants and products apart; closed-shell steps only; ±2 kJ/mol)

C=[C:1]=[C:2](Br)CC.CN(F)[CH2:4]C=[CH2:3]>>C=[CH:1][C:2](Br)(CC)[CH2:3]/C=[CH:4]/N(C)F
broken C4–H5; formed C1–H5, C2–C3
ΔE = -160 kJ/mol

---

CN(C)/C(=C/[CH3:1])[CH2:2][F:3]>>CN(C)C(C=[CH2:1])=[CH2:2].[FH:3]
broken C1–H4, C2–F3; formed F3–H4
ΔE = 38 kJ/mol

CN(C)/C(=[CH:1]/C)[CH2:2][F:3]>>CN(C)C([CH:1](C)[F:3])=[CH2:2]
broken C2–F3; formed C1–F3
ΔE = -15 kJ/mol

---

O[NH:4][CH2:3][O:2]C=[CH2:1]>>C([CH3:1])=[O:2].O[N:4]=[CH2:3]
broken O2–C3, N4–H5; formed C1–H5
ΔE = -15 kJ/mol

C=C[O:1][CH2:2][NH:3]O>>C=C[OH:1].O[N:3]=[CH2:2]
broken O1–C2, N3–H4; formed O1–H4
ΔE = 23 kJ/mol

C=CO[CH2:1][NH:2][OH:3]>>C=CO[CH:1]=[NH:2].[OH2:3]
broken C1–H4, N2–O3; formed O3–H4
ΔE = -138 kJ/mol

C=C[O:1][CH2:2][NH:3][OH:4]>>C=C[O:1][NH:3][CH2:2][OH:4]
broken O1–C2, N3–O4; formed O1–N3, C2–O4
ΔE = 0 kJ/mol

---

C=CCC[C@@H:1]1[CH2:2][C@@:3](C)(F)[O:4]1>>C=CCC[CH:1]=[CH2:2].C[C:3](F)=[O:4]
broken C1–O4, C2–C3
ΔE = 6 kJ/mol

C=CCC[C@@H]1[CH2:1][C@@](C)(F)[O:2]1>>C=CCC[C@@H]1[CH-:1][C@@](C)(F)[OH+:2]1
broken C1–H3; formed O2–H3
ΔE = 357 kJ/mol

C=CCC[C@@H]1[CH2:1][C@@:2](C)(F)[O:3]1>>C=CCCC(/[CH:1]=[C:2](/C)F)[OH:3]
broken C1–H4, C2–O3; formed O3–H4
ΔE = 12 kJ/mol

---

NCC(=[C:1]=O)[NH:2][NH2:3]>>NCC([C:1](=O)[NH2:3])=[NH:2]
broken N2–N3; formed C1–N3
ΔE = -252 kJ/mol

NC[C:1](=C=[O:2])[NH:3][NH2:4]>>NC[C:1]#C[OH:2].[NH:3]=[NH:4]
broken C1–N3, N4–H5; formed O2–H5
ΔE = 183 kJ/mol

NC[C:1](=C=O)[NH:2][NH2:3]>>NC[CH:1]=C=O.[NH:2]=[NH:3]
broken C1–N2, N3–H4; formed C1–H4
ΔE = 55 kJ/mol

NN[C:2](C[NH2:1])=[C:3]=O>>NN[CH:2]1C[NH:1][C:3]1=O
broken N1–H4; formed N1–C3, C2–H4
ΔE = -89 kJ/mol

NC[C:1](N[NH2:3])=[C:2]=O>>NC[CH:1]1N[NH:3][C:2]1=O
broken N3–H4; formed C1–H4, C2–N3
ΔE = -81 kJ/mol

---

C[C@:1]1([F:2])S[C@H](O)C[NH:3]1>>C[C:1]1=[N:3]CC(O)S1.[FH:2]
broken C1–F2, N3–H4; formed F2–H4
ΔE = 22 kJ/mol

O[C@@H]1CN[C@@:2]([CH3:1])([F:3])S1>>OC1CN[C:2](=[CH2:1])S1.[FH:3]
broken C1–H4, C2–F3; formed F3–H4
ΔE = 72 kJ/mol

C[C@@:1]1(F)[NH:2]C[C@@H](O)[S:3]1>>C/[C:1](F)=[N:2]\CC(O)[SH:3]
broken C1–S3, N2–H4; formed S3–H4
ΔE = 50 kJ/mol

C[C@@]1(F)NC[C@@H:1]([OH:2])[S:3]1>>CC(F)(NC[CH:1]=[O:2])[SH:3]
broken C1–S3, O2–H4; formed S3–H4
ΔE = 58 kJ/mol

C[C@@]1(F)N[CH2:1][C@@H:2](O)[S:3]1>>CC(F)(N/[CH:1]=[CH:2]\O)[SH:3]
broken C1–H4, C2–S3; formed S3–H4
ΔE = 71 kJ/mol